Isomers, calculated energies in kJ/mol (gas phase, electronic energies; best shapes found; from a machine-learned potential, ±2 kJ/mol)

isomer,energy
CNC(S)OCN(O)CN,0
CC(S)NOCN(O)CN,109
CC([S-])[NH2+]OCN(O)CN,189

isomer,energy
CC(Br)NC=O,0
CC(N)(Br)C=O,37
CC(=N)C(O)Br,51
C[C@]1(Br)N[C@@H]1O,134
C[C-](Br)/[NH+]=C/O,260

isomer,energy
C/N=C/C=C(/C)NC,0
C/N=C(C)/C=C/NC,29
C/N=C/C/C(C)=N/C,31
C=N[C@H]1C[C@@]1(C)NC,97

isomer,energy
CO[SiH2]C(=S)C(C)C,0
C/C=C(\[SiH2]OC)SC,4
[CH2-]/[S+]=C(\CC)[SiH2]OC,117

isomer,energy
NC1(O)CC=C(O)C1=O,0
NC1(O)CCC(=O)C1=O,0
N[C@]12CC[C@](O)(O1)C2=O,80
C=C/C(O)=C(/[O-])C(=[NH2+])O,97

isomer,energy
C=C1CCC(CCCC)O1,0
CCCC/C=C/CC(C)=O,4
C=CCCC(=O)CCCC,7
C=C(O)CC/C=C/CCC,48
C=C=CCC(O)CCCC,121

isomer,energy
OB(O)C1=COCC1,0
C#CCCOB(O)O,10
O/C=C1\CCOB1O,10
OB(O)OC=C1CC1,12
C=C=CCOB(O)O,15

isomer,energy
CCC1BCCC(N)=N1,0
CCC1BCCC(=N)N1,3
CCC1[NH+]=C(N)C2C[BH-]12,16
CCC(N)BCCC#N,42

isomer,energy
C=C/C(=N/N)C(=S)C=O,0
C=CC1=C(C=O)SN1N,61
NN1CC=C1C(=S)C=O,81
NN1C=C/C1=C(/S)C=O,91
OC1NN2CC=C2C1=S,104

isomer,energy
O/B=N/C(F)CO,0
NOB1OCC1F,132
ONB1OCC1F,160
OCC(F)B1NO1,231